Calculated reactions, lowest barriers found (gas phase, no zero-point energy; reactants and products apart; closed-shell steps only)

reaction, barrier, reaction energy (kJ/mol)
BC/C=N/C(N)(O)F >> BC/C=N/C(N)=O.F  96 ± 2  -25 ± 2
BC/C=N/C(N)(O)F >> BO.C=C/N=C(/N)F  113 ± 2  -75 ± 2
BC/C=N/C(N)(O)F >> BC/C=N/C(=N)O.F  126 ± 2  39 ± 2
BC/C=N/C(N)(O)F >> BCC=N.NC(=O)F  171 ± 2  -2 ± 2
CC/C(=C\S)C(C)(C)N >> CCC(C=S)C(C)(C)N  202 ± 3  4 ± 3
CC/C(=C\S)C(C)(C)N >> C.C=C(C=S)C(C)(C)N  270 ± 3  76 ± 3
CC/C(=C\S)C(C)(C)N >> CC(C)=N.CC/C=C\S  400 ± 3  69 ± 3
CC/C(=C\S)C(C)(C)N >> C.CC/C(=C\S)C(C)=N  409 ± 3  41 ± 3
CC1ON1N.OC/N=N/CBr >> Br.C=N/N=C\O.CC=O.N=N  138 ± 3  -75 ± 3
CC[C@@H]1[C@@H](C)[C@@H]1CBr >> CCC/C(C)=C/CBr  294 ± 9  -27 ± 2